Calculated reactions (electronic energies, gas phase; closed-shell steps only)

Start: OCC1=COC1
→ C=C(C=O)CO: barrier 1.20 ± 0.01 eV  (ring opening)
→ OCC1C=[O+][CH-]1: barrier 2.84 ± 0.01 eV  ([1,2] hydrogen shift)
→ C1=COC1.C=O: barrier 3.32 ± 0.09 eV  (loss of formaldehyde)
→ C1OCC12CO2: barrier 3.42 ± 0.01 eV
Start: CCN(N)C(C)C#N
→ CC=C=N.CCN=N: barrier 2.49 ± 0.02 eV
→ CCN([NH3+])[C-](C)C#N: barrier 2.61 ± 0.03 eV  ([1,3] hydrogen shift)
→ C[C@@H]1N[C][C@H](C)N1N: barrier 3.41 ± 0.02 eV